Calculated start, saddle point and product (gas phase, no zero-point energy; ±2 kJ/mol)

[BH3-][O+]=C=NCCN → BO/C=N/CCN ([1,3] hydrogen shift)

Start (Å)
C 1.1 -0.8 0.1
N -0.0 -0.1 -0.3
C -0.4 0.8 -1.1
O -0.9 1.6 -1.7
C 0.8 -1.7 1.3
N -0.3 -2.6 0.9
H 1.9 -0.2 0.3
H 1.4 -1.5 -0.8
H 0.5 -1.0 2.1
H 1.7 -2.2 1.6
H -0.5 -3.3 1.7
H -1.1 -2.2 0.7
B -0.8 3.4 -1.1
H 0.1 3.2 -0.4
H -1.9 3.4 -0.5
H -0.7 3.9 -2.1

Saddle point (Å), 37 kJ/mol above the start
C 0.9 -0.6 -0.1
N -0.3 -0.2 -0.8
C -0.7 0.9 -1.0
O -1.6 1.6 -1.5
C 0.6 -1.3 1.2
N 0.0 -2.6 0.8
H 1.5 0.4 0.2
H 1.6 -1.2 -0.7
H 0.0 -0.7 1.8
H 1.6 -1.5 1.7
H -0.2 -3.2 1.6
H -0.9 -2.4 0.3
B -0.6 2.8 -0.9
H 0.3 2.0 -0.4
H -1.2 3.3 0.1
H -0.2 3.4 -1.8

Product (Å), -137 kJ/mol from the start
C 1.0 -0.7 -0.1
N -0.2 -0.1 -0.4
C -0.2 1.2 -0.6
O -1.3 1.9 -0.9
C 0.8 -1.6 1.1
N -0.2 -2.6 0.8
H 1.8 -0.0 0.1
H 1.3 -1.4 -0.9
H 0.5 -1.0 2.0
H 1.7 -2.1 1.4
H -0.4 -3.2 1.6
H -1.0 -2.2 0.5
B -1.2 3.2 -1.1
H 0.7 1.8 -0.5
H -2.2 3.8 -1.3
H -0.2 3.8 -1.0

Changing bonds at start, saddle and product (Å; atoms numbered as listed): B13–H14 1.20, 1.28, 2.51; C3–H14 2.60, 1.63, 1.09


C/C([SiH3])=C(/O)C#CCC=S → C/C([SiH3])=C(/O)c1cccs1

Start (Å)
C -0.2 -1.9 1.6
C 0.6 -1.7 0.4
Si 1.7 -3.1 -0.2
C 0.6 -0.6 -0.4
O 1.3 -0.5 -1.5
C -0.2 0.6 -0.1
C -0.8 1.6 0.1
C -1.5 2.9 0.2
C -1.2 3.8 -1.0
S -0.2 3.6 -2.2
H -0.9 -2.7 1.5
H 0.4 -2.1 2.5
H -0.8 -1.0 1.8
H 3.1 -2.7 -0.3
H 1.6 -4.2 0.8
H 1.3 -3.6 -1.6
H 1.2 0.4 -1.9
H -2.6 2.7 0.2
H -1.3 3.4 1.1
H -1.8 4.8 -0.9

Saddle point (Å), 163 kJ/mol above the start
C 0.4 -1.2 1.7
C 0.9 -1.2 0.3
Si 2.1 -2.4 -0.3
C 0.5 -0.3 -0.6
O 1.1 -0.3 -1.8
C -0.5 0.8 -0.4
C -1.7 0.8 0.3
C -2.3 2.1 0.1
C -1.6 3.0 -0.8
S -0.2 2.3 -1.3
H -0.1 -2.1 1.9
H 1.3 -1.2 2.4
H -0.2 -0.4 2.0
H 3.4 -1.8 -0.6
H 2.3 -3.4 0.8
H 1.6 -3.2 -1.4
H 0.5 -0.2 -2.5
H -3.3 2.3 0.4
H -1.7 2.0 1.1
H -1.9 4.0 -1.1

Product (Å), -212 kJ/mol from the start
C 0.6 -0.7 1.8
C 1.0 -0.9 0.4
Si 2.3 -2.2 0.1
C 0.5 -0.2 -0.6
O 1.2 -0.4 -1.8
C -0.5 0.8 -0.6
C -1.7 0.8 0.1
C -2.5 1.9 -0.2
C -2.0 2.7 -1.1
S -0.5 2.1 -1.7
H -0.2 -1.5 2.2
H 1.4 -0.8 2.5
H 0.1 0.3 2.0
H 3.6 -1.6 -0.3
H 2.5 -3.0 1.3
H 1.9 -3.2 -1.0
H 0.5 -0.2 -2.6
H -3.5 2.1 0.3
H -2.0 -0.0 0.8
H -2.4 3.6 -1.5

Changing bonds at start, saddle and product (Å; atoms numbered as listed): C8–H19 1.09, 1.19, 2.21; C6–S10 3.71, 1.75, 1.73; C7–H19 2.11, 1.46, 1.08